Isomers, calculated energies in eV (electronic energies, gas phase; best shapes found; ±0.014 eV)

C=C1C=C(C)CCO1 < C=C[C@H]1[C@H](C)[C@@H]1C=O < C=C[C@H]1[C@@H](C)[C@H]1C=O < C=C=CC(C)CC=O < C#C[C@H]1OCC[C@@H]1C < C=C=CC(C)/C=C/O
0.00, 0.65, 0.74, 1.00, 1.20, 1.39